Isomers by computed energy, kcal/mol (gas phase, electronic energies; best shapes found; ±0.6 kcal/mol)

isomer,energy
CC(=S)[C@]12CCO[C@H]1CN2,0
C[C@]1(S)C2=NC[C@@H]1OCC2,20
C[C@]1(S)C2=CCO[C@H]1CN2,36

isomer,energy
O[C@H](F)[C@@H]1CC(S)=NS1,0
O/C=C\SNC(=S)CF,16
O=CCS/N=C(/S)CF,25
O/C=C\S/N=C(/S)CF,29

isomer,energy
N#C/C(O)=N/N=O,0
N#CC(=O)/N=[NH+]\[O-],0
N#CC(=O)[N+](=N)[O-],5
N#CC(=O)N1NO1,47

isomer,energy
CC(F)(S)C(=N)N,0
N=C(N)CC(F)S,1
N=C(N)C(F)CS,2
NC1(N)SCC1F,10
NC(N)=C(F)CS,13

isomer,energy
CC[C@]1(C)[C@@H](N)CC[C@]1(C)O,0
CC[C@H](N)[C@@](C)(CC)C(C)=O,3
CC[C@](C)(O)[C@@](C)(C=N)CC,14

isomer,energy
C/N=C(\O)C(=O)NC,0
C/N=C(O)/C(O)=N\C,27
C/N=C([O-])/C(O)=[NH+]/C,37
CNC1(O)C(=O)N1C,50